Calculated barriers for different R in [R]COS(C)(=O)=O ([1,3] hydrogen shift) (gas phase, electronic energies; closed-shell steps only; lowest routes found; machine-learned potential)

R = bromo: CS(=O)(=O)OCBr → C=S(=O)(O)OCBr

barrier, reaction energy (kcal/mol)
R = ethyl, 68.0 ± 0.6, 48.5 ± 0.6
R = isopropyl, 68.0 ± 0.6, 48.5 ± 0.6
R = methyl, 68.1 ± 0.5, 48.6 ± 0.5
R = 2-thienyl, 68.3 ± 0.8, 48.5 ± 0.8
R = 2-furyl, 68.3 ± 0.8, 48.4 ± 0.8
R = silyl, 68.4 ± 0.5, 48.5 ± 0.5
R = methoxy, 68.4 ± 0.6, 48.3 ± 0.6
R = fluoromethyl, 68.5 ± 0.6, 48.4 ± 0.6
R = 4-nitrophenyl, 68.6 ± 1.1, 48.5 ± 1.1
R = acetoxy, 68.6 ± 0.7, 46.8 ± 0.7
R = aminomethyl, 68.7 ± 0.6, 48.8 ± 0.6
R = bromo, 68.8 ± 0.5, 45.9 ± 0.5
R = amino, 68.9 ± 0.5, 49.4 ± 0.5
R = propargyl, 69.0 ± 0.6, 48.8 ± 0.6
R = cyanomethyl, 69.1 ± 0.6, 48.6 ± 0.6
R = hydroxy, 69.2 ± 0.5, 48.4 ± 0.5
R = ethynyl, 69.6 ± 0.6, 49.4 ± 0.6
R = benzyl, 69.7 ± 0.9, 49.4 ± 0.9
R = carboxy, 69.7 ± 0.6, 49.1 ± 0.6
R = 4-fluorophenyl, 69.7 ± 0.9, 49.8 ± 0.9
R = carboxymethyl, 70.2 ± 0.7, 48.9 ± 0.7
R = acetyl, 70.2 ± 0.6, 49.8 ± 0.6
R = formyl, 70.4 ± 0.6, 49.4 ± 0.6
R = trifluoromethoxy, 70.7 ± 0.8, 49.1 ± 0.8
R = methylsulfinyl, 71.0 ± 0.6, 40.0 ± 0.6
R = methoxycarbonyl, 71.4 ± 0.7, 44.4 ± 0.7
R = hydroxymethyl, 71.7 ± 0.6, 47.2 ± 0.6
R = dihydroxyboryl, 72.6 ± 0.6, 52.5 ± 0.6